Lowest calculated barriers found (electronic energies, gas phase; reactants and products apart; closed-shell steps only)

Start: C=C(CCl)C(C)(C)ON

| product | barrier (kcal/mol) | reaction energy (kcal/mol) |
|---|---|---|
| CC1(C)ONCC1CCl | 71 ± 2 | -15 ± 1 |

Start: CO[C@]1(N)CC[C@H]1F

| product | barrier (kcal/mol) | reaction energy (kcal/mol) |
|---|---|---|
| CO.N=C1CCC1F | 59 ± 1 | 20 ± 1 |
| COC1(N)C=CC1.F | 68 ± 1 | 22 ± 1 |
| CO.NC1=C(F)CC1 | 69 ± 1 | 24 ± 1 |
| C=C(N)OC.C=CF | 73 ± 2 | 21 ± 1 |
| CN.O=C1CCC1F | 75 ± 1 | 13 ± 1 |
| COC1=CCC1F.N | 76 ± 1 | 23 ± 1 |
| CCC(F)C(=N)OC | 77 ± 1 | -17 ± 1 |

Start: C/C(=C\N)C(F)=C=O

| product | barrier (kcal/mol) | reaction energy (kcal/mol) |
|---|---|---|
| CC1=C(F)C(=O)C1N | 17 ± 1 | -11 ± 1 |
| C=C(C=[NH2+])/C(F)=C/[O-] | 45 ± 2 | 26 ± 2 |
| CC1(C=N)C(O)=C1F | 57 ± 1 | 37 ± 1 |

Start: C=C(N)C1C=N1.C=NCCCC

| product | barrier (kcal/mol) | reaction energy (kcal/mol) |
|---|---|---|
| CCC/C=N/CC[C@H](N)[C@H]1C=N1 | 29 ± 1 | -21 ± 1 |

Start: C=C(N)N(SC)C(=O)CN

| product | barrier (kcal/mol) | reaction energy (kcal/mol) |
|---|---|---|
| C/C(N)=N/C(=O)CN.C=S | 36 ± 1 | 3 ± 1 |
| C/C(N)=N\C(=O)CN.C=S | 42 ± 1 | 7 ± 1 |
| C=C(N)/N=C(/O)CN.C=S | 44 ± 1 | 26 ± 1 |
| C=C=N.CS/N=C(/O)CN | 45 ± 1 | 35 ± 1 |
| CS[N+](/C([O-])=C/N)=C(/C)N | 50 ± 1 | 23 ± 1 |
| C=C([NH-])[NH+](SC)C(=O)CN | 64 ± 1 | 54 ± 1 |

Start: COS(=O)(=O)OCB(O)O.[SiH4]

| product | barrier (kcal/mol) | reaction energy (kcal/mol) |
|---|---|---|
| COS(=O)(=O)OCB(O)O[SiH3].[H][H] | 44 ± 1 | -14 ± 1 |
| CB(O)O.COS(=O)(=O)O[SiH3] | 62 ± 1 | -39 ± 1 |
| CO[SH](=O)(O[SiH3])OCB(O)O | 64 ± 1 | 22 ± 1 |
| COS(=O)(=O)OC.OB(O)[SiH3] | 67 ± 1 | 10 ± 1 |
| CO[SiH3].O=[SH](=O)OCB(O)O | 67 ± 1 | -13 ± 1 |
| C.O=S(=O)(O[SiH3])OCB(O)O | 72 ± 1 | -40 ± 1 |
| COS(=O)(=O)OC([SiH3])B(O)O.[H][H] | 76 ± 1 | 9 ± 1 |
| CO[SiH3].O=S(O)OCB(O)O | 86 ± 1 | -19 ± 1 |